Computed reactions and their energies (electronic energies, gas phase; products apart; from a machine-learned potential, ±0.6 kcal/mol)

Reactions of C=CCCC(Br)C=C
- Br.C=C/C=C/CC=C: ΔE = 17.2 kcal/mol  (loss of hydrogen bromide)
- BrC1CC=CCCC1: ΔE = -19.0 kcal/mol
- CC1CC=C(Br)CC1: ΔE = -24.4 kcal/mol
- C[C@@H]1CC=CC[C@H]1Br: ΔE = -25.0 kcal/mol
- Br.C=C[C@@]12CC[C@@H]1C2: ΔE = 30.4 kcal/mol  (loss of hydrogen bromide)
- Br.C=C=CCCC=C: ΔE = 32.1 kcal/mol  (loss of hydrogen bromide)
- BrC1C=CCCCC1: ΔE = -18.7 kcal/mol